[1,3] hydrogen shift, calculated barrier and reaction energy (gas phase, no zero-point energy; closed-shell steps only)

barrier, reaction energy in eV
COC(C)([O-])OCCC(C)=O>>[CH2-]C(O)(OC)OCCC(C)=O  2.48 ± 0.02  1.84 ± 0.02
C=CN1NN1>>C=[C-]N1N[NH2+]1  2.92 ± 0.02  2.90 ± 0.02
COC(CC=O)/C(C)=C/Br>>COC(/C=C\O)/C(C)=C/Br  3.10 ± 0.03  0.40 ± 0.03
CC1(C)CC(=O)CO1>>CC1(C)C=C(O)CO1  3.37 ± 0.02  0.52 ± 0.01